Easiest reactions found, calculated (gas phase, electronic energies)

reactant: OC1=NCC2CN12
product: O=C1NCC2CN12
barrier: 174 ± 2 kJ/mol
reaction energy: -52 ± 2 kJ/mol

reactant: OC1=NCC2CN12
product: OC1=NCCC=N1
barrier: 205 ± 2 kJ/mol
reaction energy: -75 ± 2 kJ/mol

reactant: OC1=NCC2CN12
product: C=C/N=C(/O)N=C
barrier: 223 ± 9 kJ/mol
reaction energy: 12 ± 2 kJ/mol